Computed activation energies (electronic energies, gas phase; from a machine-learned potential, ±0.6 kcal/mol)

From CCC#CNC(C)N

| product | barrier (kcal/mol) | kind |
|---|---|---|
| CC=N.CCC=C=N | 38.3 |  |
| C=CN.CCC=C=N | 45.9 |  |
| CCC#C[N-]C(C)[NH3+] | 49.3 | [1,3] hydrogen shift |
| C/C=N\C#CCC.N | 50.6 | loss of ammonia |
| CC=N.CCC#CN | 53.0 |  |